Calculated barriers for different R in [R]CP(=O)(O)O ([1,3] hydrogen shift) (gas phase, electronic energies; closed-shell steps only; lowest routes found; from a machine-learned potential, ±0.6 kcal/mol)

R = tert-butyl: CC(C)(C)CP(=O)(O)O → CC(C)(C)C=P(O)(O)O

barrier, reaction energy (kcal/mol)
R = methyl, 68.6, 45.5
R = fluoromethyl, 61.9, 38.5
R = dihydroxyboryl, 65.4, 28.0
R = propynyl, 59.4, 35.1
R = aminomethyl, 73.0, 40.8
R = amino, 63.7, 42.4
R = cyano, 56.1, 29.0
R = tert-butyl, 67.7, 45.0
R = fluoro, 67.0, 48.5
R = 2-thienyl, 62.0, 39.0
R = dimethylphosphino, 59.5, 32.8
R = vinyl, 63.1, 38.2
R = 2-hydroxyethyl, 73.6, 43.8
R = mercapto, 61.2, 36.6
R = carboxymethyl, 70.5, 39.8
R = hydroxymethyl, 64.5, 39.8
R = ethynyl, 58.4, 33.3
R = cyanomethyl, 66.3, 41.2
R = dimethylamino, 63.4, 42.4
R = trifluoromethyl, 59.2, 35.1
R = bromo, 62.7, 41.8
R = methylthio, 60.5, 35.9
R = propargyl, 68.0, 44.3
R = difluoromethyl, 60.9, 36.1
R = trifluoromethoxy, 62.5, 41.3
R = hydroxy, 67.1, 48.4
R = allyl, 69.3, 43.6
R = carbamoyl, 66.4, 34.5
R = cyclobutyl, 67.4, 44.1
R = chloromethyl, 61.4, 38.0
R = isopropyl, 68.9, 44.8
R = methoxycarbonyl, 56.2, 28.9
R = silyl, 59.9, 33.3
R = H, 67.7, 43.3
R = methoxy, 65.7, 46.8
R = chloro, 63.2, 42.4
R = trimethylsilyl, 62.0, 36.6